Computed reactions, easiest found (electronic energies, gas phase; products apart; ±0.6 kcal/mol)

Reactions of CB(C#CN)C1C=C1N

| product | barrier (kcal/mol) | reaction energy (kcal/mol) | kind |
|---|---|---|---|
| C/[B-](C#CN)=C\C=C=[NH2+] | 28 | -2 | ring opening |
| CB(C#CN)CC=C=N | 68 | -23 |  |
| CB(C=C=N)C1C=C1N | 74 | -10 |  |


Reactions of C[C@H](CN)[C@@]1(C)N[C@@H](O)O1

| product | barrier (kcal/mol) | reaction energy (kcal/mol) | kind |
|---|---|---|---|
| C[C@H](CN)[C@](C)(O)NC=O | 21 | -20 |  |
| CC(=O)C(C)CN.N=CO | 45 | 0 | retro-[2+2] cycloaddition |